Cycloaddition, calculated barrier (gas phase, electronic energies; relative to separate molecules; machine-learned potential, ±0.04 eV)

(barrier; eV)
C=[N+](C)[O-].Nc1ccc(CCl)cc1>>CN1C[C@H]2C=C(CCl)C=C[C@@]2(N)O1  1.25
ClCc1ccccc1.O=[O+][O-]>>ClCC1=C[C@H]2OOO[C@H]2C=C1  0.56
C=[O+][O-].Cc1ccc(CCl)cc1>>C[C@]12C=CC(CCl)=C[C@H]1COO2  0.29
C#[N+][O-].Nc1ccc(CCl)cc1>>NC1=CC=C(CCl)[C@H]2C=NO[C@@H]12  0.88
C=P(C)(C)C.ClCc1ccncc1>>CP1(C)(C)CC2C=C(CCl)C=CN21  0.63
ClCOc1ccccc1.O=[O+][O-]>>ClCOC1=CC=C[C@H]2OOO[C@@H]12  0.75